Computed reactions, easiest found (gas phase, no zero-point energy; relative to the pair in contact; products in contact; from a machine-learned potential)

product, reaction energy, barrier (kcal/mol)

From CC(=O)[O-].CS(=O)(=O)C1=CC1
CC(=O)OC1CC1=S(C)(=O)[O-]	-7.3 ± 0.8	6.2 ± 0.8
CC(=O)OC1(S(C)(=O)=O)[CH-]C1	11.9 ± 0.8	17.9 ± 0.8
CC(=O)OCC=C=S(C)(=O)[O-]	-12.0 ± 0.8	28.4 ± 0.8
C=CC(OC(C)=O)=S(C)(=O)[O-]	-21.3 ± 0.8	41.8 ± 0.8

From CC#[O+].FCC1=CC1
C=C=O.[CH2+]/C=C/CF	-4.4 ± 0.6	26.7 ± 0.6

From BrC1=CC1.CC#[O+]
BrC1=C[CH+]1.CC=O	-13.6 ± 0.5	8.0 ± 0.5

From CC#[O+].FC(F)C1=CC1
C=C[C+](C(C)=O)C(F)F	-16.9 ± 0.7	7.6 ± 0.6

From C#CC1=CC1.CC#[O+]
C=CC#C[CH+]C(C)=O	-32.6 ± 0.3	3.1 ± 0.4

From C1=CC1.CC#[O+]
C=C[CH+]C(C)=O	-31.1 ± 0.2	2.5 ± 0.2
C1=C[CH+]1.CC=O	-14.0 ± 0.3	5.3 ± 0.3
C#CCC(C)=[OH+]	-40.9 ± 0.3	5.9 ± 0.2

From SC1=CC1.[NH4+]
N.[SH+]=C1CC1	0.2 ± 0.4	6.9 ± 0.4

From C#CC1=CC1.[NH4+]
C#CC(=C)[CH2+].N	4.0 ± 0.5	18.1 ± 0.4
C#C/C([NH3+])=C/C	-43.2 ± 0.4	24.3 ± 0.4
[NH3+]/C=C/C1=CC1	-23.5 ± 0.4	48.3 ± 0.4

From CC(C)C1=CC1.[NH4+]
CC#CC(C)C.[NH4+]	-26.0 ± 0.5	15.8 ± 0.5
N.[CH2+]/C=C\C(C)C	-8.6 ± 0.5	33.3 ± 0.5

From C=C(C)C1=CC1.[NH4+]
C=C([CH2+])C(=C)C.N	-0.8 ± 0.5	11.0 ± 0.5
C[C+](C)C1=CC1.N	13.6 ± 0.5	15.5 ± 0.5

From C1=CC1.[NH4+]
C=C[CH2+].N	-3.6 ± 0.3	17.0 ± 0.3

From C1=C(c2ccco2)C1.[NH4+]
C1=CC(=C2CC2)[O+]=C1.N	-3.5 ± 0.6	10.5 ± 0.6
C1=C[O+]=C(C2=CC2)C1.N	20.2 ± 0.6	21.6 ± 0.6